Computed reactions, easiest found (gas phase, no zero-point energy; products apart; closed-shell steps only; machine-learned potential)

reaction, barrier, reaction energy (kcal/mol)
Cn1[c-][n+](C)cc1C(C)(C)C>>CN1[C][NH+](C)[C-]=C1C(C)(C)C  90.6 ± 0.8  +73.9 ± 0.8
O=CC=C1CCC1>>O/C=C\C1=CCC1  33.6 ± 0.3  +8.6 ± 0.3
O=CC=C1CCC1>>C1=CC2(CCC2)O1  50.8 ± 0.3  +24.7 ± 0.3
O=CC=C1CCC1>>O/C=C\[C@]12C[C@H]1C2  66.0 ± 0.3  +29.3 ± 0.3
O=CC=C1CCC1>>O/C=C/C1=CCC1  90.6 ± 0.3  +8.7 ± 0.3
CC1=C(F)C(C)C=CO1>>CC1=C(F)[C@@]2(C)O[C@H]2C1  78.5 ± 0.7  +9.3 ± 0.6
CC1=C(F)C(C)C=CO1>>CC1=C[C@@H]2O[C@]2(C)[C@@H]1F  84.5 ± 0.6  +11.1 ± 0.6
CC1=C(F)C(C)C=CO1>>CC1=C=C(C)OC=C1.F  93.2 ± 0.6  +44.3 ± 0.6
CC1=C(F)C(C)C=CO1>>C=C/C(C)=C(/F)C(C)=O  105.2 ± 0.7  +0.3 ± 0.6
CB1[C@@H](N)CCO[C@@H]1F>>C[BH-]1C(C=[NH2+])COC1F  31.9 ± 0.6  +10.6 ± 0.6
CB1[C@@H](N)CCO[C@@H]1F>>C[BH-]1C(N)CC=[O+]C1F  53.5 ± 0.6  +40.8 ± 0.7
CB1[C@@H](N)CCO[C@@H]1F>>C=C[C@H](N)B(C)[C@H](O)F  73.4 ± 0.7  +11.0 ± 0.6
C/C(SN)=C(/OCBr)C(N)=O>>C=C(SN)/C(OCBr)=C(/N)O  35.1 ± 0.8  +20.1 ± 0.8
C/C(SN)=C(/OCBr)C(N)=O>>C/C(SN)=C(/OCBr)C(=N)O  45.6 ± 0.8  +13.4 ± 0.8
C/C(SN)=C(/OCBr)C(N)=O>>C=C(SN)/C(OCBr)=C(\[NH3+])[O-]  55.8 ± 0.8  +40.0 ± 0.8
C/C(SN)=C(/OCBr)C(N)=O>>CC1(/C(OCBr)=C(/N)O)NS1  62.1 ± 0.8  +21.3 ± 0.8
C/C(SN)=C(/OCBr)C(N)=O>>NS[C@@H]1C[C@@]1(OCBr)C(N)=O  76.2 ± 2.2  +8.2 ± 0.8
COC(=N)C(C)(C)Cl>>C=C(C)C(=N)OC.Cl  56.0 ± 0.6  +19.4 ± 0.6
COC(=N)C(C)(C)Cl>>CNC(=O)C(C)(C)Cl  56.6 ± 0.6  -18.2 ± 0.6
COC(=N)C(C)(C)Cl>>COC(=N)C(C)CCl  70.3 ± 0.6  +2.2 ± 0.6
COC(=N)C(C)(C)Cl>>COC(C)(C)C#N.Cl  72.1 ± 0.6  +15.4 ± 0.6
COC(=N)C(C)(C)Cl>>CC(C)Cl.COC#N  105.3 ± 0.6  +27.8 ± 0.6
C=C1ON1CC>>CCN1CC1=O  14.1 ± 2.0  -38.7 ± 0.4
C/C=N/C([SiH3])Br>>Br.C=C/N=C/[SiH3]  51.4 ± 0.4  +26.1 ± 0.5
C/C=N/C([SiH3])Br>>C=CNC([SiH3])Br  72.4 ± 0.4  +4.7 ± 0.4
C/C=N/C([SiH3])Br>>CC/N=C(\[SiH3])Br  75.0 ± 0.4  +4.2 ± 0.4
C=C1CC(C)(C)O1>>C=C(C)C.C=C=O  50.5 ± 2.0  +12.2 ± 0.3
C=C1CC(C)(C)O1>>C=C=C.CC(C)=O  79.4 ± 0.3  +21.6 ± 0.3
CC(C)=C1CCN1SC#N>>CC(C)(N=C=S)C1=NCC1  20.5 ± 0.7  -15.3 ± 0.7
CC(C)=C1CCN1SC#N>>CC(C)=C1CC=N1.N=C=S  41.3 ± 0.7  +7.0 ± 0.7
C=C=C1CCP1C(O)CNC>>C=CC1=PCC1.CN/C=C/O  55.5 ± 0.8  +10.1 ± 0.8
C=C=C1CCP1C(O)CNC>>C=C=C1CCP1C=O.CNC  96.7 ± 0.8  +19.2 ± 0.8
C=C=C1NC[SiH2]C1=C>>C=C1CC2=C1NC[SiH2]2  36.7 ± 0.6  -6.3 ± 0.6
C=C=C1NC[SiH2]C1=C>>C#CC1=C(C)[SiH2]CN1  39.0 ± 0.6  -7.3 ± 0.6
C=C=C1NC[SiH2]C1=C>>C=CC1=NC[SiH2]C1=C  46.7 ± 0.6  -20.4 ± 0.6